Lowest calculated barriers found (gas phase, electronic energies; reactants and products apart)

C1=CCC=C1.COC(=O)CF

| product | barrier (kcal/mol) | reaction energy (kcal/mol) | kind |
|---|---|---|---|
| CO[C@]1(CF)O[C@@H]2C=C[C@H]1C2 | 32.5 ± 0.8 | 5.5 ± 0.8 | [4+2] cycloaddition |
| CO[C@]1(CF)O[C@H]2C=C[C@@H]1C2 | 34.5 ± 0.8 | 4.0 ± 0.8 | [4+2] cycloaddition |
| COC(O)(CF)C1C=CC=C1 | 37.8 ± 0.8 | -1.5 ± 0.8 | addition |
| COC(=O)[C@H](F)[C@@H]1C=CCC1 | 49.5 ± 0.8 | -22.7 ± 0.8 | addition |
| CO/C(=C\F)OC1CC=CC1 | 51.9 ± 0.8 | 17.7 ± 0.8 | addition |
| O=C(CF)OCC1C=CCC1 | 58.4 ± 0.8 | -20.9 ± 0.8 | addition |
| CO[C@H]1O[C@@H]2C=CC[C@@H]2[C@H]1F | 77.3 ± 0.8 | -8.4 ± 0.8 |  |

C1=CCC=C1.NCF

| product | barrier (kcal/mol) | reaction energy (kcal/mol) | kind |
|---|---|---|---|
| FCNC1C=CCC1 | 48.4 ± 0.6 | -13.7 ± 0.6 | addition |
| N[C@H](F)[C@H]1C=CCC1 | 56.9 ± 0.6 | -21.5 ± 0.6 | addition |
| N[C@H](F)[C@@H]1C=CCC1 | 57.1 ± 0.6 | -22.7 ± 0.6 | addition |
| FCNC1CC=CC1 | 58.0 ± 0.6 | -12.8 ± 0.6 | addition |

C1=CCC=C1.CC(=O)NCF

| product | barrier (kcal/mol) | reaction energy (kcal/mol) | kind |
|---|---|---|---|
| CC(O)(NCF)C1C=CC=C1 | 34.0 ± 0.8 | -0.5 ± 0.8 | addition |
| CC(=O)[C@H]1C=C[C@@H](NCF)C1 | 52.0 ± 0.8 | -5.3 ± 0.8 |  |
| CC(=O)N(CF)C1C=CCC1 | 52.9 ± 0.8 | -15.0 ± 0.8 | addition |
| CC(=O)[C@H]1CC=C[C@H]1NCF | 58.6 ± 0.8 | -4.4 ± 0.8 |  |
| CC(O)(NCF)C1=CC=CC1 | 73.2 ± 0.8 | -0.1 ± 0.8 | addition |

C1=CCC=C1.CSCF

| product | barrier (kcal/mol) | reaction energy (kcal/mol) | kind |
|---|---|---|---|
| CS[C@H](F)[C@@H]1C=CCC1 | 52.4 ± 0.6 | -22.5 ± 0.6 | addition |
| CS[C@H](F)[C@H]1C=CCC1 | 52.7 ± 2.1 | -22.9 ± 0.6 | addition |
| FCSCC1C=CCC1 | 54.3 ± 0.6 | -19.3 ± 0.6 | addition |
| FCSCC1CC=CC1 | 84.9 ± 0.7 | -19.3 ± 0.6 | addition |

C=[N+]=[N-].CF

| product | barrier (kcal/mol) | reaction energy (kcal/mol) | kind |
|---|---|---|---|
| C/N=N\CF | 46.6 ± 0.4 | -8.9 ± 0.3 | addition |
| C=NNCF | 58.8 ± 0.4 | -22.4 ± 0.3 | addition |
| N=NCCF | 60.4 ± 0.4 | -17.8 ± 0.3 | addition |
| C=NN(C)F | 76.4 ± 0.5 | 17.3 ± 0.3 |  |

C=[N+]=[N-].CC#CCF

| product | barrier (kcal/mol) | reaction energy (kcal/mol) | kind |
|---|---|---|---|
| CC1=C(CF)CN=N1 | 14.5 ± 0.6 | -55.3 ± 0.6 | [3+2] cycloaddition |
| C=NN1C(C)=C1CF | 32.7 ± 0.6 | 11.3 ± 0.6 | [2+1] cycloaddition |
| CC(=C=CF)[N+](C)=[N-] | 45.1 ± 0.6 | 8.0 ± 0.6 | addition |
| C=C=C(CF)[N+](C)=[N-] | 46.0 ± 0.6 | 8.2 ± 0.6 | addition |
| C=NNCC#CCF | 54.4 ± 0.6 | -10.9 ± 0.6 | addition |

C=[N+]=[N-].FCc1ccc(Cl)cc1

| product | barrier (kcal/mol) | reaction energy (kcal/mol) | kind |
|---|---|---|---|
| FCC1=CC=C(Cl)[C@H]2N=NC[C@@H]12 | 22.1 ± 0.8 | -5.7 ± 0.8 | [3+2] cycloaddition |
| FCC1=CC=C(Cl)[C@H]2CN=N[C@@H]12 | 23.0 ± 0.8 | -7.7 ± 0.9 | [3+2] cycloaddition |
| FC[C@]12C=CC(Cl)=C[C@H]1CN=N2 | 24.3 ± 0.8 | -5.8 ± 0.9 | [3+2] cycloaddition |
| FC[C@]12C=CC(Cl)=C[C@H]1N=NC2 | 26.3 ± 0.8 | -5.2 ± 0.9 | [3+2] cycloaddition |
| FCC1=C[C@H]2N=NC[C@@]2(Cl)C=C1 | 27.9 ± 0.8 | -5.1 ± 0.9 | [3+2] cycloaddition |
| FCC1=CC=C(Cl)[C@H]2C[C@@H]12.N#N | 30.4 ± 0.8 | -38.7 ± 0.8 |  |
| C=[N+]1[N-][C@H]2C=C(CF)[C@@H]1C=C2Cl | 46.4 ± 0.9 | 31.9 ± 0.9 | [4+2] cycloaddition |
| C=NNC(F)c1ccc(Cl)cc1 | 49.3 ± 0.9 | -23.8 ± 0.8 | addition |

CC(=O)CCF.CNC

| product | barrier (kcal/mol) | reaction energy (kcal/mol) | kind |
|---|---|---|---|
| CN(C)C(C)(O)CCF | 29.8 ± 0.7 | -8.9 ± 0.6 | addition |
| CC(=O)N(C)C.CCF | 58.2 ± 0.6 | -15.2 ± 0.6 |  |
| C.CN(C)C(=O)CCF | 65.4 ± 0.7 | -16.9 ± 0.6 |  |
| CNCC(C)(O)CCF | 76.8 ± 0.6 | -13.0 ± 0.6 | addition |